Calculated reactions (gas phase, no zero-point energy; relative to separate molecules; products apart, ions in contact)

CCC#C[CH:1]([Cl:2])[NH:3]O → CCC#C/[CH:1]=[N:3]/O.[ClH:2] (loss of hydrogen chloride): broken C1–Cl2, N3–H4; formed Cl2–H4; activation energy 137 ± 2 kJ/mol; reaction energy 14 ± 2 kJ/mol

CCC#C[CH:1](Cl)[NH:2][OH:3] → CCC#C[C:1](Cl)=[NH:2].[OH2:3] (loss of water): broken C1–H4, N2–O3; formed O3–H4; activation energy 262 ± 2 kJ/mol; reaction energy -121 ± 2 kJ/mol

C[CH2:1]C#CC(Cl)[NH:2]O → C[CH:1]=C=[C-]C(Cl)[NH2+:2]O ([1,5] hydrogen shift): broken C1–H3; formed N2–H3; activation energy 293 ± 2 kJ/mol; reaction energy 257 ± 2 kJ/mol

CC[C:1]#[C:2]C(Cl)N[OH:3] → CC/[CH:1]=[C:2]1\C(Cl)N[O:3]1 (rearrangement): broken O3–H4; formed C1–H4, C2–O3; activation energy 340 ± 3 kJ/mol; reaction energy -18 ± 2 kJ/mol

C1CC(=[NH:1])SN1.NCOC=[C:2]=O → NCO/C=[C:2]([O-])/[NH+:1]=C1/CCNS1 (addition): formed N1–C2; activation energy 25 ± 4 kJ/mol; reaction energy -26 ± 4 kJ/mol

C1NSC(=[NH:1])[CH2:2]1.NCO[CH:3]=[C:4]=O → NCO[CH2:3][C:4](=O)[NH:1]C1=[CH:2]CNS1 (addition): broken C2–H5; formed N1–C4, H5–C3; activation energy 172 ± 4 kJ/mol; reaction energy -174 ± 4 kJ/mol

F[C:1]1(Cl)[C]N=C(Cl)[O:2]1 → F[C:1](Cl)=C=NC(Cl)=[O:2] (ring opening): broken C1–O2; activation energy 11 ± 9 kJ/mol; reaction energy -145 ± 9 kJ/mol

F[C:1]1([Cl:2])OC(Cl)=N[C:3]1 → F[c:1]1oc(Cl)n[c:3]1[Cl:2] ([1,2] shift of a group): broken C1–Cl2; formed Cl2–C3; activation energy 46 ± 9 kJ/mol; reaction energy -250 ± 9 kJ/mol

ClC1=N[C:3][C:2](Cl)([F:1])O1 → Clc1n[c:3]([F:1])[c:2](Cl)o1 ([1,2] shift of a group): broken F1–C2; formed F1–C3; activation energy 146 ± 9 kJ/mol; reaction energy -255 ± 9 kJ/mol

C=C(CC)[N:1](C)[O:2]/C(C)=C\N → C=C(CC)[N-:1]C.CC(C=[NH2+])=[O:2] (dissociation): broken N1–O2; activation energy 83 ± 3 kJ/mol; reaction energy 8 ± 9 kJ/mol